Computed reactions, easiest found (gas phase, electronic energies; products apart; closed-shell steps only; from a machine-learned potential, ±2 kJ/mol)

From CB(C)CC1CC1
- C=CCCB(C)C: barrier 93 kJ/mol   energy change -26 kJ/mol
- C=C1CC1.CBC: barrier 177 kJ/mol   energy change +180 kJ/mol
- CB(C)C1CCC1: barrier 219 kJ/mol   energy change -6 kJ/mol
- CB(C)[C@H]1C[C@H]1C: barrier 344 kJ/mol   energy change -20 kJ/mol


From CB(C)Cc1ccc(N)cc1
- CB(C)CC1=CCC(=N)C=C1: barrier 341 kJ/mol   energy change +113 kJ/mol  (hydrogen shift)
- CB(C)CC1C=CC(=N)C=C1: barrier 454 kJ/mol   energy change +112 kJ/mol  ([1,5] hydrogen shift)


From CB(C)CCO
- C=C.CB(C)O: barrier 89 kJ/mol   energy change -80 kJ/mol  (loss of ethylene)
- C=CO.CBC: barrier 128 kJ/mol   energy change +123 kJ/mol
- C.CB1CCO1: barrier 167 kJ/mol   energy change -51 kJ/mol  (loss of methane)
- C=CB(C)C.O: barrier 234 kJ/mol   energy change +43 kJ/mol  (loss of water)
- CCOB(C)C: barrier 257 kJ/mol   energy change -145 kJ/mol
- C=[B-](C)[OH+]CC: barrier 285 kJ/mol   energy change +117 kJ/mol
- CB(C)CC=O.[H][H]: barrier 375 kJ/mol   energy change +92 kJ/mol  (loss of hydrogen)


From CB(C)Cc1ccco1
- C=C1C=CC(B(C)C)O1: barrier 257 kJ/mol   energy change +63 kJ/mol  ([1,5] shift of a group)
- CB(C)C=C=C/C=C\O: barrier 337 kJ/mol   energy change +129 kJ/mol
- CB(C)CC=C=CC=O: barrier 367 kJ/mol   energy change +127 kJ/mol
- C=C=CC(=O)CB(C)C: barrier 377 kJ/mol   energy change +106 kJ/mol
- CB(C)C=C=CCC=O: barrier 443 kJ/mol   energy change +119 kJ/mol